Isomers, calculated energies in kcal/mol (gas phase, electronic energies; best shapes found; from a machine-learned potential)

CCC(=N)OCSN=O < CCC1(N=O)NSCO1 < CCC1(N[O-])N=[S+]CO1 < CCC1([N-]O)N[S+]=CO1
0.0, 10.9 ± 0.6, 17.5 ± 0.6, 51.4 ± 2.1

C=C(CN)CCS < C[C@@]1(CN)C[C@@H]1S < CC1(CCS)CN1
0.0, 6.6 ± 0.5, 8.5 ± 0.5

CC(=O)NCC(O)NN < CC(=O)OC(CN)NN < C[C@@]1(O)NN[C@@H](CN)O1 < C[C@@]1(O)NC[C@@H](NN)O1
0.0, 2.9 ± 0.6, 6.7 ± 0.6, 9.9 ± 0.6

C=C/C=C(/C)C#N < CC=C=C(C)C#N < [C-]#[N+]C(C)=C=CC < CC#CC(C)=C=N
0.0, 15.7 ± 0.5, 39.0 ± 0.5, 39.5 ± 0.5

CC1=C[SiH2]C(C)(C)N=C1CO < CC1=NC(CO)=C(C)C(C)[SiH2]1 < C[C@@H]1N=C(CO)[C@@]2(C)[C@@H](C)[Si@@H]12
0.0, 4.2 ± 0.8, 15.1 ± 0.8

FCOCC1CCNS1 < C=NSC(C)COCF < FCO/C=C\CCNS
0.0, 11.6 ± 0.6, 17.9 ± 0.7

CCC(C)C(C)=N < CC/C(C)=C(\C)N < C=C(N)C(C)CC < CC[C@@]1(C)N[C@H]1C
0.0, 3.6 ± 0.5, 3.8 ± 0.5, 15.9 ± 0.5

CC1=CC=C(CBr)C1 < C[C@@]12C[C@@H]1C=C2CBr < C[C@@]12C=C[C@]1(CBr)C2
0.0, 46.3 ± 0.6, 47.4 ± 0.6

O=P(O)(O)OCF < O=P([O-])([OH2+])OCF < O=P([O-])(O)[OH+]CF < OP1(O)(O)OC1F
0.0, 31.8 ± 0.5, 32.3 ± 0.5, 44.5 ± 0.5

COC(S)C1CN=NC1 < CO[C@@H]1SN=NC[C@H]1C < C=N/N=C\CC(S)OC < CO[C@@H](S)[C@@H]1C=[NH+][N-]C1 < CO[C@@H]([S-])[C@@H]1CN=[NH+]C1
0.0, 3.5 ± 0.6, 13.4 ± 0.6, 21.5 ± 0.6, 32.9 ± 0.6